Addition, calculated (electronic energies, gas phase; relative to separate molecules; closed-shell steps only; ±0.6 kcal/mol)

(barrier, reaction energy; kcal/mol)
- CC(C)C#N.CNC → CC(C)C(=N)N(C)C: 48.9, -11.1
- CC(=O)O.N#CCN → CC(=O)OC(=N)CN: 20.5, -2.9
- CO.CP(C)C#N → COC(=N)P(C)C: 52.6, -7.5
- N#Cc1ccc(N)cc1.NN → N#CC1=CC=C(N)CC1NN: 57.2, 9.0
- Br.CC#CC#N → CC#CC(=N)Br: 33.9, -2.2
- C=C(S)C(C)=N.OC/C=C/[SiH3] → CC(=N)C(=S)CC(CO)C[SiH3]: 21.8, -24.1